Addition, calculated (gas phase, electronic energies; relative to separate molecules; closed-shell steps only; from a machine-learned potential)

(barrier, reaction energy; eV)
C#CC=C.NO | C=C/[C-]=C\[NH2+]O | 1.42 ± 0.02 | 1.34 ± 0.02
C#C.c1ccncc1 | C#CN1C=CCC=C1 | 3.38 ± 0.03 | 0.54 ± 0.03
C#CP(C)C.[N-]=[N+]=N | CP(C)/C=C/N=[N+]=[N-] | 1.00 ± 0.02 | -1.36 ± 0.02
C#CBr.O=CO | OC(O)C#CBr | 2.70 ± 0.02 | 0.05 ± 0.02
C#CCO.CCO | C=C(CO)OCC | 1.99 ± 0.01 | -1.62 ± 0.01
C#CCC#C.CCO | C#CC/C=C\OCC | 3.32 ± 0.01 | -1.43 ± 0.01
C#CBr.C1=CCC=C1 | Br/C=C/C1C=CC=C1 | 1.46 ± 0.02 | -1.89 ± 0.02
C#COC(C)=O.C=CC(=C)C | C#COC(=C)OC(C)(C)C=C | 1.85 ± 0.02 | 0.54 ± 0.02
C#CC=C.NO | CC=C=CON | 2.46 ± 0.02 | -0.63 ± 0.02
C#CCC.C=P(C)(C)C | CC=C=CP(C)(C)(C)C | 1.05 ± 0.03 | -0.04 ± 0.03
C#CC(=O)O.C#N | N#CC=C=C(O)O | 2.03 ± 0.02 | -0.16 ± 0.02
C#Cc1ccc(Cl)cc1.C=CO | O=CC/C=C/c1ccc(Cl)cc1 | 1.25 ± 0.04 | -1.94 ± 0.04
C#C/C(C)=N/O.CC(C)(F)PF | CC(=C=CCC(C)(F)PF)NO | 3.03 ± 0.04 | -0.48 ± 0.04
C#CN.C=CN(C)C | C=C(N)/C=C\N(C)C | 3.19 ± 0.02 | -1.86 ± 0.02
C#COC(F)(F)F.C=CO | O=CC/C=C/OC(F)(F)F | 1.10 ± 0.03 | -2.54 ± 0.03
Br.C#CC(=O)OC | COC(O)=C=CBr | 0.78 ± 0.02 | 0.31 ± 0.02
C#CS(C)(=O)=O.NN | [CH-]=C([NH2+]N)S(C)(=O)=O | 0.90 ± 0.02 | 0.62 ± 0.03
C#CCC#N.C#N | C#CC=C=NN=C | 2.56 ± 0.02 | 1.67 ± 0.02
C#CCCl.c1ccoc1 | ClCC#CC1C=CCO1 | 2.03 ± 0.03 | -0.16 ± 0.03
C#C[SiH3].C#N | C#C[SiH2]N=C | 2.32 ± 0.02 | -0.91 ± 0.02
BO.C#Cc1ccncc1 | C#CC1=CC(BO)N=CC1 | 1.86 ± 0.03 | -0.18 ± 0.03
C#CN.C=CC(=C)C | C=C(C)C(C)C=C=N | 1.29 ± 0.03 | -1.49 ± 0.02
C#C[Si](C)(C)C.C1=CCC=C1 | C[Si](C)(C)/C=C/C1C=CC=C1 | 1.45 ± 0.03 | -1.19 ± 0.03
C#CCC=C.S | C#CCCCS | 2.35 ± 0.02 | -0.96 ± 0.02
C#CC1CO1.Nc1ccccc1 | C=C([C@H]1C=CC=CC1=N)[C@H]1CO1 | 1.62 ± 0.04 | -0.55 ± 0.04